Computed reactions and their energies (electronic energies, gas phase; products apart; machine-learned potential, ±0.5 kcal/mol)

reaction, reaction energy (kcal/mol)
CC1(C(=N)O)CO1>>CC1(C(N)=O)CO1  -13.1
CC1(C(=N)O)CO1>>CC1(CO)NC1=O  10.9
CC1(C(=N)O)CO1>>C=C(CO)C(=N)O  -8.2
CC1(C(=N)O)CO1>>CC1(C#N)CO1.O  13.6